Lowest calculated barriers found (electronic energies, gas phase; relative to separate molecules; products apart, ions in contact; closed-shell steps only; from a machine-learned potential, ±0.6 kcal/mol)

product, reaction energy, barrier (kcal/mol)

Start: F[C@](Cl)(Br)[C@@H]1CCNC1
Br.F/C(Cl)=C1\CCNC1	18.5	53.7  (loss of hydrogen bromide)
Cl.F/C(Br)=C1/CCNC1	18.1	60.1  (loss of hydrogen chloride)
F/C(Br)=C1\CC[NH2+]C1.[Cl-]	6.7	66.6  (loss of chloride)
FC(Cl)(Br)[C-]1CC[NH2+]C1	57.5	67.9  (hydrogen shift)
Cl/C(Br)=C1\CCNC1.F	11.9	69.0  (loss of hydrogen fluoride)
F[C@@]1(Cl)CCNC[C@@H]1Br	-11.0	70.0
F[C@@]1(Cl)CNCC[C@H]1Br	-9.3	71.7


Start: C=NCOCS.NC(N)=C=CO
N=C(N)/C(=C/O)CNCOCS	-47.1	6.5  (addition)


Start: C/C(=C\O)C(C)(C)S
CC(C)=C(C)C=O.S	9.1	53.8  (loss of hydrogen sulfide)
CC1(C)SC1(C)CO	-2.5	56.5
C[C@H]1[C@H](O)SC1(C)C	-5.6	57.6
C=C(C=O)C(C)(C)S.[H][H]	26.1	65.3  (loss of hydrogen)
CC(C=O)C(C)(C)S	-5.3	67.6  ([1,3] hydrogen shift)


Start: CC(C)OC1(C)CCN1
CC(C)O.CC1=NCC1	15.2	53.4
C=C(C)OC(C)C.C=N	19.9	69.2  (retro-[2+2] cycloaddition)
CC(=O)CCNC(C)C	-17.1	70.4
CC(C)OC1(C)[CH-]C[NH2+]1	63.4	84.3  (hydrogen shift)
C.CC(C)OC1=NCC1	9.1	92.3  (loss of methane)


Start: N=C1OCC1O.O=C1CCC1O
O=C(CCCO)/N=C1\OCC1O	-29.3	65.3


Start: C[C@]1(O[C@H](O)S)CC[C@H]1[SiH3]
C[C@]1(OC=S)CC[C@H]1[SiH3].O	11.3	42.4  (loss of water)
C[C@]1(O)CC[C@H]1[SiH3].O=CS	5.7	44.0